Reactions found by calculation (gas phase, no zero-point energy; reactants and products apart; ±0.03 eV)

C[Si:1](Cl)(CC=O)[CH3:2].F[B:3](F)[F:4] → C[Si:1](Cl)(CC=O)[F:4].F[B:3](F)[CH3:2] (exchange): broken Si1–C2, B3–F4; formed Si1–F4, C2–B3; barrier 2.10 eV, reaction energy -0.18 eV

C[Si](Cl)(CC=O)[CH3:1].F[B:2](F)[F:3] → C[Si](Cl)(CC=O)[CH2:1][B:2](F)F.[FH:3] (exchange): broken C1–H4, B2–F3; formed C1–B2, H4–F3; barrier 2.49 eV, reaction energy 1.22 eV

C=CC[Si:1](C)(C)[Cl:2].F[B:3](F)[F:4] → C=CC[Si:1](C)(C)[F:4].F[B:3](F)[Cl:2] (exchange): broken Si1–Cl2, B3–F4; formed Si1–F4, Cl2–B3; barrier 1.16 eV, reaction energy 0.29 eV

C[Si](C)(Cl)C[CH:1]=[CH2:2].F[B:3](F)[F:4] → C[Si](C)(Cl)C[CH:1]([CH2:2][B:3](F)F)[F:4] (two become one): broken B3–F4; formed C1–F4, C2–B3; barrier 1.32 eV, reaction energy 0.65 eV

C[Si](C)(Cl)C[CH:1]=[CH2:2].F[B:3](F)[F:4] → C[Si](C)(Cl)C[CH:1]([CH2:2][F:4])[B:3](F)F (two become one): broken B3–F4; formed C1–B3, C2–F4; barrier 1.80 eV, reaction energy 0.88 eV

C=[CH:1]C[Si](C)(C)Cl.F[B:2](F)[F:3] → C=[C:1](C[Si](C)(C)Cl)[B:2](F)F.[FH:3] (exchange): broken C1–H4, B2–F3; formed C1–B2, H4–F3; barrier 2.42 eV, reaction energy 1.20 eV

C=C[CH2:1][Si](C)(C)Cl.F[B:2](F)[F:3] → C=C[CH:1]([Si](C)(C)Cl)[B:2](F)F.[FH:3] (exchange): broken C1–H4, B2–F3; formed C1–B2, H4–F3; barrier 2.49 eV, reaction energy 1.22 eV

C=CC[Si](C)(Cl)[CH3:1].F[B:2](F)[F:3] → C=CC[Si](C)(Cl)[CH2:1][B:2](F)F.[FH:3] (exchange): broken C1–H4, B2–F3; formed C1–B2, H4–F3; barrier 2.53 eV, reaction energy 1.19 eV